Lowest calculated barriers found (gas phase, no zero-point energy; relative to the pair in contact; products in contact; from a machine-learned potential)

product, barrier, reaction energy (kJ/mol)

C=[O+]C.O=COC(F)(F)F
C[O+](C=O)COC(F)(F)F	77 ± 3	14 ± 3
C=O.CO/C=[O+]\C(F)(F)F	87 ± 3	1 ± 3
C[O+](COC=O)C(F)(F)F	195 ± 3	13 ± 3

* * *

O=CCCO.O=N[O-]
O=NO.[O-]/C=C\CO	58 ± 2	56 ± 3
N=O.O=C([O-])CCO	145 ± 2	-96 ± 9

* * *

COc1ccc(C=O)cc1.O=[N+]=O
C[O+]=C1C=CC(C=O)(ON=O)C=C1	75 ± 4	-72 ± 4

* * *

O=CCC(=O)O.O=[N+]=O
O=C(O)/C=C/O[N+](=O)O	197 ± 3	90 ± 3
O=[N+]([O-])O/C=C\C(O)=[OH+]	227 ± 3	-47 ± 3